Isomers, calculated energies in eV (gas phase, no zero-point energy; best shapes found)

| isomer | energy |
|---|---|
| CC(=O)/N=C/C=C\C(F)(F)F | 0.00 |
| CC(=O)NC=C=CC(F)(F)F | 0.27 ± 0.03 |
| C/C(O)=N\C=C=CC(F)(F)F | 0.80 ± 0.03 |
| C=C(O)NC=C=CC(F)(F)F | 1.34 ± 0.03 |
| C=C([O-])/[NH+]=C\C=C\C(F)(F)F | 1.62 ± 0.03 |

| isomer | energy |
|---|---|
| C/C(CCl)=C(/Cl)C=C=O | 0.00 |
| CC1(CCl)C(=O)C=C1Cl | 0.02 ± 0.03 |
| C=C(CCl)/C(Cl)=C\C=O | 0.23 ± 0.03 |
| C/C(=C\Cl)C1(Cl)C=C1O | 1.66 ± 0.03 |

| isomer | energy |
|---|---|
| CCB1S/C1=C(/C)CN | 0.00 |
| CC[BH-]1[S+]=C1/C(C)=C\N | 0.10 ± 0.03 |
| CC1(CN)CCBC1=S | 0.46 ± 0.03 |
| C=C(CN)C1=[S+][BH-]1CC | 0.75 ± 0.03 |
| C=C(CN)C1=[B-](CC)[SH+]1 | 1.25 ± 0.03 |

| isomer | energy |
|---|---|
| C=C1C=CC1 | 0.00 |
| C=C1C=C1C | 0.97 ± 0.01 |
| CC1=CC=C1 | 1.43 ± 0.01 |
| CC12C=C1C2 | 1.87 ± 0.01 |

| isomer | energy |
|---|---|
| C=CC(O)(Br)COC | 0.00 |
| CO/C(=C/CO)CBr | 0.06 ± 0.02 |
| COC/C(Br)=C/CO | 0.29 ± 0.02 |
| COC[C@H](Br)[C@H]1CO1 | 0.72 ± 0.02 |

| isomer | energy |
|---|---|
| C=C(C=O)C(F)(F)F | 0.00 |
| C=C=COC(F)(F)F | 1.09 ± 0.02 |
| FC(F)(F)OC1=CC1 | 1.94 ± 0.02 |

| isomer | energy |
|---|---|
| CCC(C#N)CNC | 0.00 |
| CCCC(C#N)NC | 0.01 ± 0.02 |
| CCC1CNCC1=N | 0.06 ± 0.02 |
| CCC1CN(C)C1=N | 0.46 ± 0.02 |
| CCC1[C]NN(C)C1 | 2.39 ± 0.02 |

| isomer | energy |
|---|---|
| CCCC(C)(CC)SC=O | 0.00 |
| CCCC(S)(CC)CC=O | 0.25 ± 0.03 |
| CCC[C@]1(CC)C[C@@H](O)S1 | 0.30 ± 0.03 |

| isomer | energy |
|---|---|
| C#C/C=C\C=N\C(C)=O | 0.00 |
| C#CC=C=CNC(C)=O | 0.49 ± 0.03 |
| C#CC=C=C/N=C(\C)O | 0.99 ± 0.03 |
| C=C1C=C1/C=N/C(C)=O | 1.11 ± 0.03 |
| C#CC(C#C)OC(C)=N | 1.62 ± 0.03 |

| isomer | energy |
|---|---|
| O=CC1CC(F)(F)CO1 | 0.00 |
| OCC1=CC(F)(F)CO1 | 0.15 ± 0.03 |
| FC1(F)COC2(CO2)C1 | 0.61 ± 0.03 |
| [CH2-]/[O+]=C1\CC(F)(F)CO1 | 2.77 ± 0.03 |